Isomers by computed energy, kcal/mol (electronic energies, gas phase; best shapes found; from a machine-learned potential, ±0.8 kcal/mol)

CS(=O)(=O)CN=[N+]=[N-] < CS(=O)(=O)/C=N\N=N < C=S(=O)(O)CN=[N+]=[N-] < CS(=O)(O)=CN=[N+]=[N-]
0, 22, 47, 50

---

CC[C@H]1C=CC(=O)[C@H](S)[C@H]1C < CC[C@H]1C=C[C@]2(O)S[C@@H]2[C@H]1C < CC[C@@H]1[C@H](C)[C@H]2S[C@@H]1C=C2O < CC[C@H]1C=C=C(O)[C@H](S)[C@H]1C
0, 10, 12, 52

---

CS/N=C\[C@H]1COB[C@@]1(O)F < CS/N=C\[C@H]1COB[C@]1(O)F < C=C(/C=N\SC)C(O)(F)BO < CS/N=C\[C@]1(C)O[C@]1(F)BO < C=C(/C=N\SC)[BH-](O)C(=[OH+])F
0, 1, 7, 13, 27

---

NCN(P)C=S < NCS/C=N/P < P[NH2+]C/N=C\[S-] < PN1CNC1S
0, 8, 25, 27